Computed reactions and their energies (gas phase, electronic energies; relative to separate molecules; machine-learned potential, ±0.8 kcal/mol)

Reactant: C/C=C(/S)CBr.COC(=N)C=O
Product: COC(=N)[C@H](O)[C@H](C)C(=S)CBr
Reaction energy: -18.9 kcal/mol